Lowest calculated barriers found (electronic energies, gas phase; relative to separate molecules; products apart, ions in contact; closed-shell steps only; from a machine-learned potential)

**BrC1=CC=C=N1.O[C@@H]1C=C[C@H]1S**
* OC1C=CC1[SH+]c1ccc(Br)[n-]1, energy change -265 ± 9 kJ/mol   Ea = 45 ± 9 kJ/mol
* BrC1=CCC#[N+]1.O[C@@H]1C=C[C@H]1[S-], energy change -9 ± 9 kJ/mol   Ea = 74 ± 9 kJ/mol

**CCC(C)[SiH3].OCC(Cl)SO**
* CCC(C)[SiH2]O.OCC(S)Cl, energy change -201 ± 3 kJ/mol   Ea = 212 ± 3 kJ/mol
* CC(Cl)SO.CCC(C)[SiH2]O, energy change -168 ± 3 kJ/mol   Ea = 315 ± 3 kJ/mol
* CCCC.OCC([SiH3])(Cl)SO, energy change -5 ± 3 kJ/mol   Ea = 321 ± 3 kJ/mol

**CC(=O)C(C(N)=O)N(O)[SiH3]**
* CC(=O)/C=C(\N)O.O=N[SiH3], energy change 210 ± 9 kJ/mol   Ea = 202 ± 3 kJ/mol
* C[C@@H]1O[SiH2]N(O)[C@@H]1C(N)=O, energy change -122 ± 3 kJ/mol   Ea = 206 ± 3 kJ/mol
* C/C(O)=C/N(O)[SiH3].N=C=O, energy change 118 ± 3 kJ/mol   Ea = 211 ± 3 kJ/mol
* CC(=O)[C@@H]1N([SiH3])O[C@@]1(N)O, energy change 109 ± 3 kJ/mol   Ea = 215 ± 3 kJ/mol
* CC(=O)C(C(=N)O)N(O)[SiH3], energy change 68 ± 3 kJ/mol   Ea = 220 ± 3 kJ/mol
* CC(=O)/C(=N\[SiH3])C(N)=O.O, energy change -97 ± 3 kJ/mol   Ea = 221 ± 3 kJ/mol
* CC(=O)O.NC(=O)/C=N/[SiH3], energy change -136 ± 3 kJ/mol   Ea = 228 ± 3 kJ/mol
* CC(=O)/C=C(/N)O.O=N[SiH3], energy change 186 ± 9 kJ/mol   Ea = 231 ± 3 kJ/mol

**CC(C)C(=C=C=O)CCl**
* CC(C)/C(C=C=O)=C\Cl, energy change -57 ± 3 kJ/mol   Ea = 238 ± 3 kJ/mol
* C=CC.O=C=C=CCCl, energy change 123 ± 3 kJ/mol   Ea = 301 ± 9 kJ/mol
* CC(C)/C(C#CO)=C\Cl, energy change 67 ± 3 kJ/mol   Ea = 321 ± 3 kJ/mol
* CC1CC(=O)C=C1CCl, energy change -164 ± 3 kJ/mol   Ea = 413 ± 3 kJ/mol